Computed barriers for different R in [R]CS(=O)(=O)Cl with methylborane (addition) (gas phase, no zero-point energy; relative to separate molecules; lowest routes found; machine-learned potential, ±0.6 kcal/mol)

R = methyl: BC.CCS(=O)(=O)Cl → CBO[SH](=O)(Cl)CC

barrier, reaction energy (kcal/mol)
- methyl  17.8  4.1
- bromo  20.0  -6.6
- hydroxy  18.9  -8.2
- methoxy  23.9  -5.7
- methylsulfinyl  22.1  -6.0